Calculated reaction energies (gas phase, electronic energies; products apart; closed-shell steps only; ±2 kJ/mol)

N#CC(F)(F)CN

| product | reaction energy (kJ/mol) |
|---|---|
| C=N.N=C=C(F)F | 277 |
| F.N#C/C(F)=C/N | 41 |
| F.N#CC1(F)CN1 | 118 |
| N#CC(N)(F)CF | 4 |
| NCC1(F)N=C1F | 158 |
| FC1(F)[C]NNC1 | 216 |
| N=C1NCC1(F)F | 46 |